Isomers by computed energy, kcal/mol (gas phase, electronic energies; best shapes found; ±0.6 kcal/mol)

CBNC(=O)C#CC=C=O  0.0
CBNC(=O)C#CC#CO  28.6
CBNC#CC1=C(O)C1=O  39.0
CBN1C(=O)C1=C=C=CO  55.4

---

C/C=C1/CN(C)C(=N)C1C#N  0.0
C=CC1(C#N)CC(=N)N(C)C1  0.9
C=C[C@]12CN(C)C(=N)[C@H]1C2=N  35.0
C=CC1(CN(C)C#N)CC1=N  52.5

---

CNC(=S)C(N)C(N)=O  0.0
C/N=C(\S)C(N)C(N)=O  13.9
CN[C@]1(S)N[C@@H]1C(N)=O  36.3
C/N=C(\S)N/C=C(/N)O  37.2
C[NH2+][C@]1([S-])N[C@@H]1C(N)=O  44.1
CN[C@]1(S)N[C@@H]1C(=N)O  49.2

---

C[C@H]1CCC[C@@]12C[C@H]2F  0.0
C=C(CF)C(=C)CCC  5.9
CCC/C(C)=C1\CC1F  24.3

---

CCC1=C(SC)CS1  0.0
C=C(SC)C(=S)CC  1.2
C/C=C1\SC1(C)SC  5.2

---

CC(F)(C=O)NN  0.0
C[C@]1(F)NN[C@@H]1O  9.0
C=C(F)C(O)NN  13.7

---

CC(C)C#CC=C=S  0.0
CC(C)C#CC#CS  9.3
CC1CC1=C=C=CS  24.4

---

COCC(S)(C=O)OC  0.0
COC[C@]1(OC)S[C@H]1O  0.8
COC[C@]1(OC)S[C@@H]1O  1.6

---

C=C1C(O)=NN=CC1(O)F  0.0
C=C(C(=O)O)/C(F)=C\N=N  6.1
C=C1C(F)=CN=NC1(O)O  12.6
CC1=C(F)C=NN2OC12O  43.5
OC1(O)C2=C(F)C=NN1C2  74.8

---

CC(C(N)=O)C(N)=S  0.0
CS/C(N)=C\C(N)=O  20.1
C[NH2+]/C([S-])=C\C(N)=O  24.8
COC(=N)CC(N)=S  25.7
CO/C(N)=C\C(N)=S  34.3
COC(=N)/C=C(\N)S  36.3
CO/C(N)=C\C(=N)S  48.1
N/C(S)=C/C1(N)CO1  59.5
COC(N)=C=C(N)S  67.5